Calculated reactions (gas phase, no zero-point energy; relative to separate molecules; from a machine-learned potential, ±9 kJ/mol)

Reactant: C=[N+](C)[O-].CC(=O)NCN=C=S
Product: CC(=O)NC/N=C1\OCN(C)S1
Barrier: 162 kJ/mol